Loss of propene, calculated barrier and reaction energy (gas phase, electronic energies; products apart; closed-shell steps only; from a machine-learned potential)

(barrier, reaction energy; kJ/mol)
CCCOC#CF | C=CC.O=C=CF | 138 ± 2 | -80 ± 2
C=C(F)OC(C)C | C=CC.CC(=O)F | 157 ± 2 | -25 ± 2
C=CCC(O)/C(C)=N\CC | C=CC.CC/N=C(/C)C=O | 180 ± 3 | +65 ± 3
C=C=C(C)C(C)C | C=CC.CC#CC | 245 ± 1 | +94 ± 1
C=CC(CCC)OSN | C/C=C\OSN.C=CC | 253 ± 3 | +97 ± 3
C=C(F)OC(C)C | C=C(O)F.C=CC | 258 ± 2 | +80 ± 2
[BH3-]O/C(C)=[NH+]\C(C)C | C=CC.[BH3-][OH+]C(C)=N | 275 ± 2 | +186 ± 2